Calculated reaction energies (gas phase, electronic energies; reactants and products apart; closed-shell steps only; from a machine-learned potential, ±0.7 kcal/mol)

{"reactant": "C=CC(O)N=S.O=CONS", "reactions_kcal_mol": [{"product": "C=CC(O)NSN(S)OC=O", "reaction_energy": -31.3, "type": "addition"}]}

---

{"reactant": "C=CCC(=O)/N=C\\C1CO1", "reactions_kcal_mol": [{"product": "C=CC[C@H](N=C=O)[C@@H]1CO1", "reaction_energy": -13.5, "type": "[3,3] sigmatropic shift"}, {"product": "C=CC/C(O)=N/C=C1\\CO1", "reaction_energy": 15.0, "type": "[1,5] hydrogen shift"}]}

---

{"reactant": "C#[N+][O-].C=Cc1ccccc1", "reactions_kcal_mol": [{"product": "C1=NOCC1c1ccccc1", "reaction_energy": -42.8, "type": "[3+2] cycloaddition"}, {"product": "C=C[C@]12C=CC=C[C@H]1ON=C2", "reaction_energy": -7.6, "type": "cycloaddition"}]}

---

{"reactant": "CNCC/C(O)=C(\\F)Br", "reactions_kcal_mol": [{"product": "CNCCC(=O)C(F)Br", "reaction_energy": -8.1, "type": "[1,3] hydrogen shift"}, {"product": "C=C/C(O)=C(\\F)Br.CN", "reaction_energy": 19.7, "type": "loss of methylamine"}, {"product": "CNCC=C=C(F)Br.O", "reaction_energy": 34.9, "type": "loss of water"}, {"product": "CCNC.O=C=C(F)Br", "reaction_energy": 39.3}, {"product": "CNCC/C(F)=C(\\O)Br", "reaction_energy": 4.0}]}

---

{"reactant": "CC(C)[C@]1(N)C[C@@](C)(Cl)CO1", "reactions_kcal_mol": [{"product": "CC(C)C(=N)CC(C)(Cl)CO", "reaction_energy": 9.0}, {"product": "CC(C)=C(N)CC(C)(Cl)CO", "reaction_energy": 9.7}, {"product": "CC1(C)OC[C@](C)(Cl)C[C@@H]1N", "reaction_energy": 1.4}, {"product": "CC1(Cl)COC(=N)C1.CCC", "reaction_energy": 13.8}]}

---

{"reactant": "COC1(C)NCC1=S", "reactions_kcal_mol": [{"product": "C=O.CC1=C(S)CN1", "reaction_energy": 19.2, "type": "loss of formaldehyde"}, {"product": "CC1=NCC1=S.CO", "reaction_energy": 14.7, "type": "loss of methanol"}, {"product": "C=C1NCC1=S.CO", "reaction_energy": 20.1, "type": "loss of methanol"}, {"product": "CO[C@]1(C)N2C[C@@]21S", "reaction_energy": 21.8}, {"product": "CNCC(=S)C(C)=O", "reaction_energy": -18.0}]}

---

{"reactant": "C=CC(=C)C.CC(=O)Nc1ccccc1", "reactions_kcal_mol": [{"product": "CC(=O)NC1=CC=C[C@H]2CC=C(C)C[C@@H]12", "reaction_energy": -10.7, "type": "[4+2] cycloaddition"}, {"product": "CC(=O)Nc1ccc(CC=C(C)C)cc1", "reaction_energy": -22.6, "type": "addition"}]}

---

{"reactant": "C=C1OC(C)PN=C1C#N", "reactions_kcal_mol": [{"product": "CC1=C(C#N)N=PC(C)O1", "reaction_energy": -7.6, "type": "[1,5] hydrogen shift"}, {"product": "C=C1OC(C)P=[NH+][C-]1C#N", "reaction_energy": 6.7, "type": "[1,2] hydrogen shift"}, {"product": "C=C=C(C#N)N=P.CC=O", "reaction_energy": 47.3, "type": "retro-[4+2] cycloaddition"}, {"product": "C=C1O[C@H](C)P=N[C@H]1C#N", "reaction_energy": 9.7, "type": "[1,3] hydrogen shift"}]}